Lowest calculated barriers found (gas phase, electronic energies; products apart; closed-shell steps only; ±0.6 kcal/mol)

Start: CCC(CC)CCS

| product | barrier (kcal/mol) | reaction energy (kcal/mol) | kind |
|---|---|---|---|
| C=S.CCC(C)CC | 83 | 25 |  |
| C=CS.CCCCC | 91 | 22 |  |